Computed reactions, easiest found (electronic energies, gas phase; relative to separate molecules; products apart, ions in contact)

reaction, barrier, reaction energy (kcal/mol)
NC(=C=O)C1CCCN1 >> C1=NCCC1.NC#CO  43.8 ± 0.7  +45.4 ± 0.6
NC(=C=O)C1CCCN1 >> NC1=C(O)N2CCCC12  57.9 ± 0.7  +8.8 ± 0.7
NC(=C=O)C1CCCN1 >> N=CC1CCCN1.[C-]#[O+]  74.3 ± 0.7  -6.1 ± 0.6
NC(=C=O)C1CCCN1 >> CCC/N=C/C(N)=C=O  103.1 ± 0.6  +3.6 ± 0.6
C=C(CS)NO.O=C(Br)/C=C/S >> C/C(CS)=[NH+]/O.O=C(Br)/C=C/[S-]  10.2 ± 0.8  -1.1 ± 0.9
C=C(CS)NO.O=C(Br)/C=C/S >> C/C(CS)=[NH+]\O.O=C(Br)/C=C/[S-]  11.4 ± 0.8  -0.4 ± 0.8
C=C(CS)NO.O=C(Br)/C=C/S >> O=C(Br)C(CS)C/C(CS)=N/O  28.1 ± 0.8  -33.4 ± 0.8
C=C(CS)NO.O=C(Br)/C=C/S >> C=C(CS)NOC(O)(Br)/C=C/S  42.4 ± 0.8  -1.5 ± 0.8
CN(C[SiH3])C([SiH3])C(C)(C)O >> CN(C)C([SiH3])C(C)(C)O[SiH3]  53.7 ± 0.7  -21.5 ± 0.7
CN(C[SiH3])C([SiH3])C(C)(C)O >> C[NH+](C[SiH2-])C([SiH3])C(C)(C)O  57.0 ± 0.7  +47.1 ± 0.8
CN(C[SiH3])C([SiH3])C(C)(C)O >> CC(C)=O.CN(C[SiH3])C[SiH3]  87.4 ± 0.7  +10.3 ± 0.7
C=CSN=N.O=CSN=C=S >> C=CS/N=N/C(O)SN=C=S  32.9 ± 0.8  -11.2 ± 0.8
CCO[C@@H](O)O[C@@H](C)O >> CC(O)O.CCOC=O  44.5 ± 0.4  +1.2 ± 0.4
CCO[C@@H](O)O[C@@H](C)O >> CC=O.CCOC(O)O  49.0 ± 0.4  +13.5 ± 0.4
CNC#CPC.C[C@]12C[C@H](S1)S2 >> CN[C][C@@H](C[C@]12C[C@H](S1)S2)PC  53.9 ± 0.8  -3.1 ± 0.8
CC1(C)OC(N)SC1=C=O >> CC(C)=C1SC1=O.NC=O  24.1 ± 0.7  +7.9 ± 0.7
CC1(C)OC(N)SC1=C=O >> CC(C)(OC=N)C(=S)C=O  43.2 ± 0.8  +3.8 ± 0.7
CC1(C)OC(N)SC1=C=O >> C=C(C)OC(N)SC#CO  66.4 ± 0.7  +50.4 ± 0.7
CCC(C)Cl.O=C1C=CN=N1 >> CC(Cl)CC[NH+]1C=CC([O-])=N1  36.5 ± 2.1  -9.4 ± 0.8
CCC(C)Cl.O=C1C=CN=N1 >> CCC(Cl)CN1N=CCC1=O  52.8 ± 2.1  -43.3 ± 0.8
CCC(C)Cl.O=C1C=CN=N1 >> CC[C@@H](Cl)C[C@@H]1CC(=O)N=N1  74.2 ± 0.9  -30.2 ± 0.8